Calculated reactions, lowest barriers found (gas phase, electronic energies; products apart; from a machine-learned potential)

C[C@H]1OC(=S)[C@H]1[C@@H](C)N(N)S

| product | reaction energy (kcal/mol) | barrier (kcal/mol) |
|---|---|---|
| C[C@H]1OC(=S)[C@H]1[C@@H](C)N([NH3+])[S-] | 22 ± 1 | 40 ± 1 |
| C/C=C\C(C)N(N)S.O=C=S | -11 ± 1 | 42 ± 2 |
| C/C(=N\N)[C@@H]1C(=S)O[C@@H]1C.S | -2 ± 1 | 54 ± 2 |
| CC(C=C=S)N(N)S.CC=O | 24 ± 1 | 68 ± 1 |
| C[C-]([C@@H]1C(=S)O[C@@H]1C)N([NH3+])S | 65 ± 1 | 68 ± 1 |
| C[C@H]1OC(S)=C1[C@@H](C)N(N)S | 18 ± 1 | 73 ± 1 |